Easiest reactions found, calculated (gas phase, no zero-point energy; products apart; from a machine-learned potential, ±0.6 kcal/mol)

Start: CCCC1(CN)OCO1

| product | reaction energy (kcal/mol) | barrier (kcal/mol) |
|---|---|---|
| C=O.CCCC(=O)CN | -1 | 39 |